Easiest reactions found, calculated (gas phase, no zero-point energy; products apart; closed-shell steps only; machine-learned potential)

C=C(O)Cc1ccncc1

| product | barrier (kJ/mol) | reaction energy (kJ/mol) | kind |
|---|---|---|---|
| CC(=O)Cc1ccncc1 | 246 ± 3 | -45 ± 3 | [1,3] hydrogen shift |
| O[C@@]12CC3=C[C@@H](C1)N=C[C@H]32 | 367 ± 3 | 265 ± 3 |  |
| C=C1CC2=CC=NCC2O1 | 369 ± 3 | 106 ± 3 |  |
| C=C=O.Cc1ccncc1 | 389 ± 3 | 67 ± 3 | loss of ketene |

* * *

CO/C=C(/O)CCCl

| product | barrier (kJ/mol) | reaction energy (kJ/mol) | kind |
|---|---|---|---|
| C=C/C(O)=C\OC.Cl | 241 ± 2 | 70 ± 2 | loss of hydrogen chloride |
| COC=C=CCCl.O | 341 ± 2 | 111 ± 2 | loss of water |
| CCCl.COC=C=O | 396 ± 2 | 113 ± 2 |  |

* * *

CC(=O)/C=C(\O)CCCl

| product | barrier (kJ/mol) | reaction energy (kJ/mol) | kind |
|---|---|---|---|
| C/C(O)=C/C(=O)CCCl | 15 ± 3 | -3 ± 3 | [1,5] hydrogen shift |
| C.O=C=CC(=O)CCCl | 273 ± 3 | 99 ± 3 | loss of methane |
| CC(O)=C=C(O)CCCl | 326 ± 3 | 156 ± 3 | [1,3] hydrogen shift |
| C=C(O)/C=C(\O)CCCl | 339 ± 3 | 85 ± 3 | [1,3] hydrogen shift |

* * *

COC(=O)C/C(O)=C/c1ccc(C)cc1

| product | barrier (kJ/mol) | reaction energy (kJ/mol) | kind |
|---|---|---|---|
| COC(=O)CC(=O)/C=C1/C=CC(C)=CC1 | 171 ± 3 | 90 ± 3 | [1,5] hydrogen shift |

* * *

O/C(=C\C(F)(F)F)CC1CC1

| product | barrier (kJ/mol) | reaction energy (kJ/mol) | kind |
|---|---|---|---|
| F.O=C(C=C(F)F)CC1CC1 | 154 ± 3 | 91 ± 3 | loss of hydrogen fluoride |
| O=C(CC1CC1)CC(F)(F)F | 250 ± 3 | -30 ± 3 | [1,3] hydrogen shift |
| O[C@@]1(CC(F)(F)F)C[C@H]2C[C@H]21 | 327 ± 9 | 33 ± 3 |  |
| F.OC(=C=C(F)F)CC1CC1 | 352 ± 3 | 200 ± 3 | loss of hydrogen fluoride |

* * *

C=CCC/C(O)=C/C(C)(C)C

| product | barrier (kJ/mol) | reaction energy (kJ/mol) | kind |
|---|---|---|---|
| C=CCC(C(=C)O)C(C)(C)C | 166 ± 2 | 0 ± 2 | [3,3] sigmatropic shift |
| C[C@@H]1CCC(=O)[C@@H]1C(C)(C)C | 175 ± 2 | -119 ± 2 |  |
| CC1CC/C(=C/C(C)(C)C)O1 | 218 ± 2 | -60 ± 2 |  |